Calculated reaction energies (gas phase, no zero-point energy; reactants and products apart; closed-shell steps only; machine-learned potential)

reactant: C=CN(C)C.P
product: CC(P)N(C)C
reaction energy: -78 ± 2 kJ/mol

reactant: C=CN(C)C.P
product: C[NH+](C)[CH-]CP
reaction energy: 150 ± 2 kJ/mol

reactant: C=CN(C)C.P
product: CN(C)CCP
reaction energy: -84 ± 2 kJ/mol

reactant: CC#C/C=C/N(C)C.c1ccoc1
product: CC#CCC(c1ccoc1)N(C)C
reaction energy: -67 ± 4 kJ/mol

reactant: O=C=Cc1cccs1.Oc1ccccc1
product: O=C1C=C2SC=C[C@H]2[C@@H]2C=C(O)C=C[C@H]12
reaction energy: -11 ± 5 kJ/mol

reactant: O=C=Cc1cccs1.Oc1ccccc1
product: O=C1C=C2SC=C[C@H]2[C@H]2C=C(O)C=C[C@@H]12
reaction energy: -3 ± 4 kJ/mol

reactant: O=C=Cc1cccs1.Oc1ccccc1
product: O=C1[C@H]2C=C[C@H](C(O)=C2)[C@H]1c1cccs1
reaction energy: -15 ± 4 kJ/mol

reactant: O=C=Cc1cccs1.Oc1ccccc1
product: O=C1C=C2SC=C[C@H]2[C@@H]2C=CC=C[C@]12O
reaction energy: -4 ± 4 kJ/mol

reactant: O=C=Cc1cccs1.Oc1ccccc1
product: O=C=CC1=C[C@H]2[C@@H]3C=C[C@@](O)(C=C3)[C@H]2S1
reaction energy: 75 ± 4 kJ/mol

reactant: O=C=Cc1cccs1.Oc1ccccc1
product: O=C=C[C@]12SC=C[C@H]1[C@@H]1C=C[C@H]2C(O)=C1
reaction energy: 93 ± 4 kJ/mol

reactant: O=C=Cc1cccs1.Oc1ccccc1
product: O=C=C=C1SC=C[C@H]1[C@@H]1C=CC=C[C@H]1O
reaction energy: 161 ± 4 kJ/mol

reactant: CN(C)/C=C/[SiH3].CP(C)C
product: CN(C)C(C[SiH3])CP(C)C
reaction energy: -59 ± 3 kJ/mol

reactant: CN(C)/C=C/[SiH3].CP(C)C
product: CNC.CP(C)C/C=C/[SiH3]
reaction energy: 20 ± 3 kJ/mol

reactant: CN(C)/C=C/[SiH3].CP(C)C
product: C[NH+](C)[CH-]C([SiH3])CP(C)C
reaction energy: 174 ± 3 kJ/mol

reactant: CN(C)/C=C/[SiH3].CP(C)C
product: CN(C)/C=C/P(C)C.C[SiH3]
reaction energy: -4 ± 3 kJ/mol

reactant: C#CC/C=C/N(C)C.C=[N+](C)[O-]
product: CN(C)/C=C/CC1=CCN(C)O1
reaction energy: -201 ± 4 kJ/mol

reactant: C=C(/C=C\C)C(C)(O)CF
product: C=C/C=C(\C)C(C)(O)CF
reaction energy: -8 ± 3 kJ/mol

reactant: C=C(/C=C\C)C(C)(O)CF
product: C[C@H]1C=C([C@](C)(O)CF)C1
reaction energy: 26 ± 3 kJ/mol

reactant: C=C(/C=C\C)C(C)(O)CF
product: C=C=CCC.CC(=O)CF
reaction energy: 109 ± 3 kJ/mol

reactant: C=C(/C=C\C)C(C)(O)CF
product: C/C=C\C(C)(CF)C(C)=O
reaction energy: -43 ± 3 kJ/mol

reactant: C=C(/C=C\C)C(C)(O)CF
product: C=C1[C@H](CC)O[C@]1(C)CF
reaction energy: 34 ± 3 kJ/mol

reactant: C=C(/C=C\C)C(C)(O)CF
product: C=C(O)CF.C=C=CCC
reaction energy: 155 ± 3 kJ/mol